Isomers by computed energy, kJ/mol (gas phase, electronic energies; best shapes found; machine-learned potential)

isomer,energy
CSC([O-])S(C)(=O)=O,0
COC([S-])S(C)(=O)=O,19 ± 2
CSOC=S(C)(=O)[O-],189 ± 2

---

isomer,energy
C=C(C)N(NC)C(C)=O,0
C=C(C)N(NC)C(=C)O,94 ± 3
C=C([O-])[N+](NC)=C(C)C,124 ± 3

---

isomer,energy
C=C(C)CC1=NCCO1,0
C=C(C)CC(=O)/N=C\C,2 ± 3
C=C1CC2OCCN2C1,33 ± 3
C=C(C)/C=C1\NCCO1,43 ± 3
CC1(C)CC12N=CCO2,67 ± 3
C=C(C)C=C=NCCO,112 ± 3

---

isomer,energy
CS/N=N/C(C)(C)Br,0
CN(N=S)C(C)(C)Br,21 ± 2
C/N=[N+](\[S-])C(C)(C)Br,36 ± 2
C/[N+]([S-])=N\C(C)(C)Br,82 ± 2

---

isomer,energy
CNC(O)CS,0
CNC(S)CO,26 ± 2
C[NH2+]C([S-])CO,73 ± 2
C[NH2+]C(S)[CH-]O,290 ± 2

---

isomer,energy
CB1CC/C(=N\O)OC1C,0
CB1C=C[C@H](NO)O[C@@H]1C,56 ± 3
CB1CC[C@H](N=O)O[C@@H]1C,77 ± 3

---

isomer,energy
C=C(S)C(F)COC=O,0
O[C@H]1CC(=S)[C@H](F)CO1,2 ± 3
O=CCC(=S)C(F)CO,41 ± 3
F[C@@H]1CO[C@@H]2C[C@@]1(S)O2,72 ± 3

---

isomer,energy
C/C(=C/N)C(=C=O)CF,0
CC1=C(CF)C(=O)C1N,4 ± 3
CC1=C[NH2+]C([O-])=C1CF,5 ± 3
C/C(C=N)=C(/C=O)CF,10 ± 3
C[C@]1(C=N)C(=O)[C@@H]1CF,86 ± 3

---

isomer,energy
O=CCCCO,0
C1CCOOC1,225 ± 1
C=CCCOO,290 ± 1
C=CCC[OH+][O-],455 ± 1

---

isomer,energy
C=N/N=C(/C)C=S,0
CC1(C=S)CN=N1,51 ± 2
C[C@]12C=NN1[C@H]2S,131 ± 2